Easiest calculated reactions found for C=C=CC1CCC1, by partner (gas phase, no zero-point energy; reactants and products apart; machine-learned potential)

| partner | products | barrier (kcal/mol) | reaction energy (kcal/mol) |
|---|---|---|---|
| dimethylborane | C=C(CC1CCC1)B(C)C | 1.2 ± 0.7 | -46.0 ± 0.7 |
| nitrone | CN1C/C(=C/C2CCC2)CO1 | 14.2 ± 0.8 | -41.5 ± 0.8 |
| cyclopentadiene | C=C1[C@H]2C=C[C@H](C2)[C@@H]1C1CCC1 | 21.6 ± 0.5 | -39.2 ± 0.5 |
| vinyl alcohol | C=C(CC=O)CC1CCC1 | 28.0 ± 0.4 | -43.5 ± 0.4 |
| nitric acid | C=C1ON(O)OC1C1CCC1 | 28.9 ± 0.8 | -24.0 ± 0.8 |
| hydrogen chloride | C#CCC1CCC1.Cl | 33.6 ± 0.6 | 0.7 ± 0.6 |
| acetic acid | C=C(CC1CCC1)OC(C)=O | 34.6 ± 0.4 | -26.1 ± 0.5 |
| boron trifluoride | FC/C(=C\C1CCC1)B(F)F | 39.9 ± 0.8 | 5.5 ± 0.8 |
| dimethylamine | C=[C-]C(C1CCC1)[NH+](C)C | 45.9 ± 0.7 | 33.3 ± 0.7 |